Computed barriers for different R in [R]CC=O with vinyl alcohol (addition) (gas phase, electronic energies; relative to separate molecules; lowest routes found; machine-learned potential, ±0.6 kcal/mol)

R = propynyl: C=CO.CC#CCC=O → C=COC(O)CC#CC

| R | barrier (kcal/mol) | reaction energy (kcal/mol) |
|---|---|---|
| acetamido | 40 | -11 |
| amino | 35 | -12 |
| methylsulfinyl | 36 | -13 |
| propynyl | 37 | -14 |
| dimethylphosphino | 34 | -10 |